Calculated reaction energies (gas phase, no zero-point energy; products apart; closed-shell steps only; ±0.8 kcal/mol)

{
  "reactant": "CC(C)/C(=C/P(C)C)C1CC1",
  "reactions_kcal_mol": [
    {
      "product": "CC(C)C1=CCCC1P(C)C",
      "reaction_energy": -25.2,
      "type": "[1,3] shift of a group"
    },
    {
      "product": "C=CC/C(=C\\P(C)C)C(C)C",
      "reaction_energy": -6.5
    },
    {
      "product": "C.C/P=C/C(=C1CC1)C(C)C",
      "reaction_energy": 29.6,
      "type": "loss of methane"
    }
  ]
}